Calculated reactions, lowest barriers found (gas phase, no zero-point energy; relative to separate molecules; products apart, ions in contact; closed-shell steps only; machine-learned potential, ±0.7 kcal/mol)

N=C1CC(=O)N1.OC1CSS1
  CC(=N)NC(=O)OC1CSS1   ΔE = -29.9 kcal/mol; activation energy 59.4 kcal/mol


C#CCC(=C)C(Cl)CC
  C#CC/C(C)=C\Cl.C=C   ΔE = 26.5 kcal/mol; activation energy 60.8 kcal/mol
  CCC(Cl)C1=CC=CC1   ΔE = -35.8 kcal/mol; activation energy 69.2 kcal/mol


CNC1(C)CC2=C1ONCC2
  C=C1CC(C)(NC)C1=O.C=N   ΔE = -15.1 kcal/mol; activation energy 23.6 kcal/mol
  C=C1CCNO/C1=C(/C)NC   ΔE = -11.1 kcal/mol; activation energy 30.9 kcal/mol
  C[NH2+]C1(C)C=C2CCNO[C-]21   ΔE = 62.8 kcal/mol; activation energy 66.8 kcal/mol


CNC(Cl)CCS
  C/[NH+]=C/CCS.[Cl-]   ΔE = 7.9 kcal/mol; activation energy 22.0 kcal/mol
  CNC(CS)CCl   ΔE = 5.8 kcal/mol; activation energy 63.0 kcal/mol
  CN.SC/C=C\Cl   ΔE = 26.5 kcal/mol; activation energy 76.2 kcal/mol
  C=CC(Cl)NC.S   ΔE = 22.8 kcal/mol; activation energy 78.6 kcal/mol


CCC(=O)C1=CN(C)C1
  C=C(/C=N/C)C(=O)CC   ΔE = -14.4 kcal/mol; activation energy 27.9 kcal/mol
  CCC1=C(/C=N/C)CO1   ΔE = 6.5 kcal/mol; activation energy 42.3 kcal/mol


C=N/C(C)=N\C(Br)CC
  CC/C=N/C(C)=N\CBr   ΔE = -2.4 kcal/mol; activation energy 17.1 kcal/mol
  CC/C(Br)=N\C(C)=N/C   ΔE = -3.0 kcal/mol; activation energy 29.7 kcal/mol
  C=N/C(C)=N\CC(C)Br   ΔE = 1.2 kcal/mol; activation energy 65.7 kcal/mol
  C=C.C=NC(C)/N=C/Br   ΔE = 35.4 kcal/mol; activation energy 66.5 kcal/mol


OCCC/C=[O+]/[B-](F)(F)F
  F[B-](F)(F)[OH+]C1CCCO1   ΔE = -5.2 kcal/mol; activation energy 26.4 kcal/mol
  OCCCC(F)OB(F)F   ΔE = 8.9 kcal/mol; activation energy 31.1 kcal/mol
  F.O=CCCCOB(F)F   ΔE = 15.8 kcal/mol; activation energy 43.8 kcal/mol
  C=CC/C=[O+]/[B-](F)(F)F.O   ΔE = 17.4 kcal/mol; activation energy 75.3 kcal/mol
  OCC/C=C/[OH+][B-](F)(F)F   ΔE = 15.7 kcal/mol; activation energy 76.1 kcal/mol
  OCC/C=C\[OH+][B-](F)(F)F   ΔE = 7.6 kcal/mol; activation energy 79.1 kcal/mol


N#C/C=N/CO.NCCC(N)Cl
  N#C[C@H](NCO)N[C@@H](Cl)CCN   ΔE = -15.0 kcal/mol; activation energy 41.3 kcal/mol